Easiest reactions found, calculated (electronic energies, gas phase; relative to separate molecules; products in contact; closed-shell steps only; machine-learned potential)

**C=NCNOC.CSCSC**
→ CONCNCCSCSC: barrier 66.0 ± 2.1 kcal/mol   ΔE -21.4 ± 0.8 kcal/mol


**C=C1OP1.OC1OCNP1**
→ C[C@]1(N2CO[C@H](O)P2)OP1: barrier 56.1 ± 0.7 kcal/mol   ΔE -29.3 ± 0.7 kcal/mol


**C#CC(C=[N+]([O-])[O-])CC#N**
→ C#CC(=C)CC#N.O=N[O-]: barrier 68.7 ± 0.7 kcal/mol   ΔE -3.9 ± 0.7 kcal/mol
→ C#C/C(=C/N([O-])O)CC#N: barrier 75.7 ± 2.1 kcal/mol   ΔE 15.4 ± 0.7 kcal/mol